Easiest reactions found, calculated (electronic energies, gas phase; reactants and products apart; closed-shell steps only)

reactant: CC(O)CCBr.CC/C(O)=N/O
product: CC[C@](O)(NO)O[C@H](C)CCBr
reaction energy: -0.08 ± 0.04 eV
barrier: 1.90 ± 0.04 eV

reactant: CC(O)CCBr.CC/C(O)=N/O
product: CC.CC(CCBr)O/C(O)=N/O
reaction energy: 0.22 ± 0.04 eV
barrier: 4.54 ± 0.04 eV

reactant: CN(C)CC(=[NH2+])O[B-](F)(F)F
product: CN(C)CC(N)(F)OB(F)F
reaction energy: 1.31 ± 0.03 eV
barrier: 1.64 ± 0.03 eV

reactant: CN(C)CC(=[NH2+])O[B-](F)(F)F
product: CN(C)/C=C(\N)[OH+][B-](F)(F)F
reaction energy: 1.63 ± 0.03 eV
barrier: 3.26 ± 0.03 eV

reactant: CN(C)CC(=[NH2+])O[B-](F)(F)F
product: C=[N+](C)/C=C(\N)O[B-](F)(F)F.[H][H]
reaction energy: 2.39 ± 0.03 eV
barrier: 3.46 ± 0.03 eV

reactant: CN(C)CC(=[NH2+])O[B-](F)(F)F
product: CN(C)/C=C(\[NH3+])O[B-](F)(F)F
reaction energy: 1.22 ± 0.03 eV
barrier: 3.70 ± 0.03 eV

reactant: CN(C)CC(=[NH2+])O[B-](F)(F)F
product: CN1CC1(N)[O+](C)[B-](F)(F)F
reaction energy: 2.10 ± 0.03 eV
barrier: 4.88 ± 0.04 eV

reactant: CCc1ncoc1C.N#CC1=CC1F
product: CCC1=N[C@H]2O[C@]1(C)[C@@]1(C#N)[C@@H]2[C@@H]1F
reaction energy: -1.48 ± 0.04 eV
barrier: 0.34 ± 0.04 eV

reactant: CCc1ncoc1C.N#CC1=CC1F
product: CCC1=NCO[C@]1(C)C1=C(C#N)[C@@H]1F
reaction energy: -0.36 ± 0.04 eV
barrier: 1.73 ± 0.04 eV

reactant: CCc1ncoc1C.N#CC1=CC1F
product: C=C1OC=N[C@]1(CC)C(=N)C1=C[C@H]1F
reaction energy: 0.15 ± 0.04 eV
barrier: 1.79 ± 0.04 eV

reactant: CCc1ncoc1C.N#CC1=CC1F
product: CCC1=C(C)O[C@H]([C@@]2(C#N)C=C2F)N1
reaction energy: 0.45 ± 0.04 eV
barrier: 2.06 ± 0.04 eV

reactant: CC#CCCF.OCN1CSC1
product: C/C(=C\CCF)OCN1CSC1
reaction energy: -1.07 ± 0.04 eV
barrier: 2.32 ± 0.04 eV

reactant: N#CC1=C=CC(S)=NC1=O
product: N#CC1=C=CC(=S)NC1=O
reaction energy: -0.64 ± 0.03 eV
barrier: 1.16 ± 0.03 eV

reactant: N#CC1=C=CC(S)=NC1=O
product: C#CC(=C=O)C#N.N#CS
reaction energy: 0.45 ± 0.03 eV
barrier: 1.41 ± 0.04 eV

reactant: N#CC1=C=CC(S)=NC1=O
product: N#CC1=CC2C(=S)N2C1=O
reaction energy: -1.03 ± 0.03 eV
barrier: 2.90 ± 0.05 eV

reactant: C=CC(=O)C(N=O)C(=C)C
product: C/C(=C/N=O)CCC=C=O
reaction energy: -0.12 ± 0.03 eV
barrier: 1.77 ± 0.03 eV

reactant: C=CC(=O)C(N=O)C(=C)C
product: C=C(C)/C=N\OCC=C=O
reaction energy: -0.31 ± 0.03 eV
barrier: 1.81 ± 0.03 eV

reactant: C=CC(=O)C(N=O)C(=C)C
product: C=C1C[C@H](C)C(=O)[C@H]1N=O
reaction energy: -0.77 ± 0.03 eV
barrier: 2.12 ± 0.03 eV

reactant: C=CC(=O)C(N=O)C(=C)C
product: C=C1C[C@H](C)C(=O)[C@@H]1N=O
reaction energy: -0.79 ± 0.03 eV
barrier: 2.16 ± 0.03 eV

reactant: C=CC(=O)C(N=O)C(=C)C
product: C=C(C)C1=NOC(C)C1=O
reaction energy: -1.65 ± 0.03 eV
barrier: 2.32 ± 0.03 eV

reactant: C=CC(=O)C(N=O)C(=C)C
product: C#CC.C=CC(=O)/C=N/O
reaction energy: 0.79 ± 0.03 eV
barrier: 2.53 ± 0.03 eV

reactant: C=CC(=O)C(N=O)C(=C)C
product: C=C(C)C1=NOCCC1=O
reaction energy: -1.21 ± 0.03 eV
barrier: 2.58 ± 0.03 eV

reactant: C=CC(=O)C(N=O)C(=C)C
product: C=CC(=O)/C(=N/O)C(=C)C
reaction energy: -0.81 ± 0.03 eV
barrier: 2.76 ± 0.03 eV

reactant: C=CC(=O)C(N=O)C(=C)C
product: CC1=C(N=O)C(=O)CCC1
reaction energy: -1.08 ± 0.03 eV
barrier: 3.01 ± 0.09 eV

reactant: C=C1C(=N)C1S.CC(N)P(C)C
product: C[C@H](N[C@@]1(C)C(=N)[C@@H]1S)P(C)C
reaction energy: -1.30 ± 0.04 eV
barrier: 1.85 ± 0.04 eV

reactant: CC(Br)COC#CCl
product: C=C(C)Br.O=C=CCl
reaction energy: -0.69 ± 0.02 eV
barrier: 1.58 ± 0.02 eV

reactant: CC(Br)COC#CCl
product: Br.C=CCOC#CCl
reaction energy: 1.01 ± 0.03 eV
barrier: 2.57 ± 0.02 eV

reactant: CC(Br)COC#CCl
product: Br.C/C=C/OC#CCl
reaction energy: 0.88 ± 0.03 eV
barrier: 2.65 ± 0.02 eV

reactant: CNC(=O)C(Br)=C(C)C
product: Br.CNC(=O)C1=C(C)C1
reaction energy: 2.10 ± 0.03 eV
barrier: 4.26 ± 0.09 eV

reactant: C=CSC1CO1.N=C=C(O)Br
product: C[C@H](S[C@@H]1CO1)C(=N)C(=O)Br
reaction energy: -2.62 ± 0.03 eV
barrier: 0.56 ± 0.03 eV

reactant: C=CSC1CO1.N=C=C(O)Br
product: C[C@H](S[C@H]1CO1)C(=N)C(=O)Br
reaction energy: -2.62 ± 0.03 eV
barrier: 0.67 ± 0.03 eV

reactant: C=CSC1CO1.N=C=C(O)Br
product: N=C(CCSC1CO1)C(=O)Br
reaction energy: -2.63 ± 0.03 eV
barrier: 0.73 ± 0.03 eV

reactant: C=CSC1CO1.N=C=C(O)Br
product: N#C[C@](O)(Br)CCS[C@H]1CO1
reaction energy: -2.43 ± 0.03 eV
barrier: 0.79 ± 0.03 eV

reactant: C=CSC1CO1.N=C=C(O)Br
product: C=CSC1CO1.N=CC(=O)Br
reaction energy: -1.41 ± 0.03 eV
barrier: 1.66 ± 0.03 eV

reactant: CC[C@H](N)[C@H](/C=C/Cl)ON
product: CCC(N)/C=C/CCl.N=O
reaction energy: 1.12 ± 0.03 eV
barrier: 2.12 ± 0.03 eV

reactant: CC[C@H](N)[C@H](/C=C/Cl)ON
product: CCC=N.NO/C=C\CCl
reaction energy: 0.80 ± 0.03 eV
barrier: 2.31 ± 0.03 eV

reactant: CC[C@H](N)[C@H](/C=C/Cl)ON
product: CC.N=CC(/C=C/Cl)ON
reaction energy: 0.93 ± 0.03 eV
barrier: 4.48 ± 0.03 eV

reactant: C/C=C(\C)[C@H]1S[C@H]1O
product: CC/C(C)=C\SC=O
reaction energy: -0.50 ± 0.02 eV
barrier: 1.43 ± 0.02 eV

reactant: C/C=C(\C)[C@H]1S[C@H]1O
product: C/C=C(\C)C(S)C=O
reaction energy: -0.13 ± 0.02 eV
barrier: 1.51 ± 0.02 eV

reactant: C/C=C(\C)[C@H]1S[C@H]1O
product: C/C=C(\C)C(=S)CO
reaction energy: 0.03 ± 0.02 eV
barrier: 2.09 ± 0.02 eV

reactant: C/C=C(\C)[C@H]1S[C@H]1O
product: C/C=C(C)/C=C(\O)S
reaction energy: 0.04 ± 0.02 eV
barrier: 2.11 ± 0.09 eV

reactant: C/C=C(\C)[C@H]1S[C@H]1O
product: C/C=C(C)/C(S)=C\O
reaction energy: 0.00 ± 0.02 eV
barrier: 2.13 ± 0.03 eV